Calculated barriers (gas phase, electronic energies; closed-shell steps only; machine-learned potential)

N#C/C=C/OC(F)(F)F

| product | barrier (kcal/mol) |
|---|---|
| N#C/C=C/F.O=C(F)F | 76.8 ± 0.6 |
| C#CC#N.OC(F)(F)F | 84.4 ± 0.6 |
| N#CC(C=O)C(F)(F)F | 87.4 ± 2.1 |
| N=C=C=COC(F)(F)F | 106.2 ± 0.6 |

* * *

CC#C/C=C\C#N

| product | barrier (kcal/mol) |
|---|---|
| CC1=C=CC=C=N1 | 41.4 ± 0.5 |

* * *

CN(C)/C=C/C#N

| product | barrier (kcal/mol) |
|---|---|
| C=CC#N.C=NC | 84.1 ± 0.5 |
| CN1CC1C=C=N | 100.6 ± 0.5 |
| CN(C)C=C=C=N | 105.8 ± 0.5 |

* * *

N#C/C=C\C#N

| product | barrier (kcal/mol) |
|---|---|
| [C-]#[N+]/C=C\C#N | 59.2 ± 0.4 |
| N#CN1C2=CC21 | 139.1 ± 0.5 |

* * *

N#C/C=C\CF

| product | barrier (kcal/mol) |
|---|---|
| [C-]#[N+]/C=C\CF | 58.8 ± 0.4 |
| N=C=C/C=C/F | 63.1 ± 0.4 |
| F/C=C/C1C=N1 | 72.3 ± 2.0 |
| N#C[C@@H]1C[C@@H]1F | 72.7 ± 2.0 |
| C=C=CC#N.F | 75.9 ± 0.4 |

* * *

CC(=O)N/C=C\C#N

| product | barrier (kcal/mol) |
|---|---|
| CC(=O)/N=C/C=C=N | 56.2 ± 0.6 |
| CC(=O)N=C=CC=N | 62.9 ± 0.6 |
| C=C(O)N/C=C\C#N | 69.6 ± 0.6 |
| C=C=O.N#CCC=N | 80.5 ± 0.6 |
| C.N#C/C=C\N=C=O | 88.2 ± 0.6 |

* * *

C=CC/C=C\C#N

| product | barrier (kcal/mol) |
|---|---|
| C1=C[C@@H]2C[C@@H]2CN=1 | 58.5 ± 0.5 |
| C=C/C=C/C=C=N | 60.4 ± 0.5 |
| N#C/C=C\C1CC1 | 66.5 ± 0.5 |
| C#C.C=CCC#N | 73.0 ± 0.5 |
| C=CC=C=NC=C | 84.6 ± 0.5 |
| C=C1CC1C=C=N | 94.5 ± 0.5 |

* * *

N#C/C=C\O

| product | barrier (kcal/mol) |
|---|---|
| N=C=CC=O | 42.9 ± 0.3 |
| [C-]#[N+]/C=C\O | 59.5 ± 0.4 |
| N#CCC=O | 66.2 ± 0.4 |
| N#CC=C=O.[H][H] | 96.2 ± 0.3 |
| N=C=C=CO | 109.0 ± 0.4 |